Calculated relative energies of isomers, kcal/mol (gas phase, no zero-point energy; best shapes found; ±0.6 kcal/mol)

FC1CP1 ≈ F/C=C/P ≈ FCC=P
0, 0, 0

C/C(C(=O)C=O)=C(\N)CN < C[C@H](C(=O)C=O)[C@H](N)C=N < C[C@H](C(=O)C=O)[C@@H](N)C=N < CC1=C(C=O)ONCC1N < C=C1/C(=C\O)ONCC1N
0, 7, 8, 40, 53

C[C@H]1CC[Si@@H](F)[C@@H]1Br < C[C@H]1CC[Si@H](Br)[C@H]1F < C=C[C@H](C)[C@H](F)[SiH2]Br
0, 18, 45

FC(F)C1CP1 < FC(F)CC=P < FC(F)/C=C\P < F/C=C/C(F)P
0, 3, 7, 16